Calculated reaction path (gas phase, no zero-point energy; ±0.6 kcal/mol)

CC(/C=C/N)CCF → C=CC(C)/C=C/N.F (loss of hydrogen fluoride)

Start (Å)
C -0.97 1.94 0.28
C -0.61 0.54 -0.19
C 0.82 0.21 0.13
C 1.75 -0.03 -0.80
N 3.07 -0.44 -0.55
C -1.59 -0.48 0.40
C -1.29 -1.92 0.07
F -0.31 -2.42 0.92
H -2.02 2.17 0.08
H -0.35 2.69 -0.21
H -0.81 2.03 1.35
H -0.71 0.50 -1.28
H 1.09 0.15 1.18
H 1.50 0.02 -1.85
H 3.74 -0.06 -1.20
H 3.36 -0.30 0.40
H -2.59 -0.24 0.05
H -1.61 -0.38 1.49
H -2.16 -2.55 0.19
H -0.91 -2.03 -0.95

Saddle point (Å), 60.2 kcal/mol above the start
C -0.98 1.91 0.35
C -0.64 0.57 -0.32
C 0.79 0.20 -0.11
C 1.66 0.02 -1.11
N 2.97 -0.43 -0.97
C -1.59 -0.50 0.20
C -1.24 -1.86 0.22
F -0.83 -1.86 2.11
H -2.03 2.16 0.22
H -0.38 2.71 -0.07
H -0.78 1.85 1.42
H -0.81 0.68 -1.40
H 1.11 0.06 0.92
H 1.34 0.15 -2.14
H 3.61 -0.04 -1.65
H 3.34 -0.35 -0.04
H -2.65 -0.27 0.19
H -1.29 -0.80 1.42
H -1.98 -2.62 0.34
H -0.24 -2.17 -0.04

Product (Å), 5.8 kcal/mol from the start
C -1.01 1.78 0.42
C -0.66 0.54 -0.41
C 0.77 0.16 -0.22
C 1.63 -0.02 -1.22
N 2.95 -0.47 -1.10
C -1.62 -0.58 -0.09
C -1.29 -1.86 0.05
F -0.63 -0.78 2.86
H -2.05 2.07 0.27
H -0.38 2.62 0.13
H -0.86 1.59 1.48
H -0.81 0.79 -1.47
H 1.10 0.00 0.81
H 1.31 0.13 -2.25
H 3.58 -0.08 -1.78
H 3.32 -0.39 -0.17
H -2.67 -0.29 0.01
H -0.95 -1.01 2.02
H -2.05 -2.61 0.25
H -0.27 -2.19 -0.06

Bond lengths, start to saddle to product (Å; atoms in order): C6-H18 1.09, 1.29, 2.26; C7-F8 1.39, 1.94, 3.09; F8-H18 2.49, 1.34, 0.93